Isomers, calculated energies in eV (gas phase, no zero-point energy; best shapes found; ±0.02 eV)

isomer,energy
CC1SN(C)CC1=S,0.00
CC1SN(C)C=C1S,0.06
C=NSC(C)C(=C)S,0.44
CC1=C([S-])C[NH+](C)S1,1.15

isomer,energy
CC(N)C1=NCC=C1,0.00
C=N[C@]12C[C@H]1N[C@@H]2C,2.06
C=NC1(C(C)N)C=C1,2.58